Easiest reactions found, calculated (gas phase, no zero-point energy; products apart; closed-shell steps only; from a machine-learned potential)

reaction, reaction energy, barrier (kcal/mol)
C[C@H]([C@@H](C)F)[C@@H](C)Cl >> C=C[C@H](C)[C@@H](C)F.Cl  21.3 ± 0.6  57.0 ± 0.6
C[C@H]([C@@H](C)F)[C@@H](C)Cl >> C=C[C@@H](C)[C@@H](C)Cl.F  17.0 ± 0.6  62.9 ± 0.6
C[C@H]([C@@H](C)F)[C@@H](C)Cl >> C/C=C(\C)C(C)Cl.F  14.2 ± 0.6  63.0 ± 0.6
C=C1CCCC(C)N1O >> CC1=[N+]([O-])C(C)CCC1  -5.8 ± 0.7  28.9 ± 0.6
C=C1CCCC(C)N1O >> C/C=C/CC/C(C)=N\O  4.7 ± 0.6  65.1 ± 0.7
C=C1CCCC(C)N1O >> C=CCCCC(=C)NO  22.9 ± 0.6  74.5 ± 0.7
C=C1CCCC(C)N1O >> C=C1CCCN1C(C)O  -28.6 ± 0.6  87.4 ± 0.6
C[C@H](N)[SiH](C)[C@H](C)N >> CC[Si@](C)(N)[C@H](C)N  -33.0 ± 0.6  70.2 ± 0.6
C[C@H](N)[SiH](C)[C@H](C)N >> C=C[Si@@H](C)[C@H](C)N.N  12.4 ± 0.6  70.4 ± 0.6
C[C@H](N)[SiH](C)[C@H](C)N >> C[C@@H]([C@H](C)N)[Si@H](C)N  -26.6 ± 0.6  71.6 ± 0.7
C[C@H](N)[SiH](C)[C@H](C)N >> C=C[Si@H](C)[C@H](C)N.N  12.6 ± 0.6  72.4 ± 0.6
C[C@H](N)[SiH](C)[C@H](C)N >> C.C[C@H](N)[Si@H](C)C=N  17.0 ± 0.6  75.2 ± 2.1
C[C@H](N)[SiH](C)[C@H](C)N >> CC(C)[Si@H](N)[C@H](C)N  -21.2 ± 0.6  75.8 ± 0.6